Isomers by computed energy, eV (gas phase, electronic energies; best shapes found)

CCCCC(/C=N\C)CC < CCCCC1(CC)CN1C < CCCCC1(CC)[CH-][NH+]1C
0.00, 0.61 ± 0.03, 2.68 ± 0.03

N#CC(O)CBr < N#CC(Br)CO < N=C1OCC1Br < OCC=C=NBr
0.00, 0.06 ± 0.02, 0.60 ± 0.02, 1.89 ± 0.02

COC/N=C1/CNC(=O)C1 < COC/N=C1/CN=C(C)O1 < C=C1NC/C(=N/COC)O1 < C=C1NC=C(NCOC)O1 < COC[N-]c1c[nH+]c(C)o1 < C=C=NC/C(O)=N/COC < CO/C=N/[C@]12CN[C@@]1(C)O2 < CO/C=N\[C@]12CN[C@@]1(C)O2
0.00, 0.36 ± 0.03, 1.00 ± 0.03, 1.48 ± 0.03, 1.66 ± 0.03, 1.68 ± 0.03, 1.95 ± 0.03, 2.52 ± 0.03

C=CO/C(=C\Cl)C(=O)C=S < [O-]/C(=C\Cl)C1=C[S+]=CCO1 < Cl/C=C1\OC2COC1=CS2 < Cl[C@H]1C2=C3OC[C@@H](O2)S[C@H]31 < Cl/C=C1\OC2C=[O+][C-]1CS2
0.00, 0.97 ± 0.09, 1.38 ± 0.03, 1.53 ± 0.03, 1.82 ± 0.09

CC=C=NC(=S)CC(C)C#N < CC=C=N/C(S)=C\C(C)C#N < C=CC1=N[C@]1(S)C[C@H](C)C#N < C/C=C1/N=C2CC(C)C(=N1)S2 < C/C=C1\N=C2CC(C)C(=N1)S2
0.00, 0.27 ± 0.03, 0.54 ± 0.03, 2.06 ± 0.03, 2.07 ± 0.03

C=C(CO)N1CC1 < CC1(N2CC2)CO1 < C/C(CO)=[N+]1\[CH-]C1 < CC(C[O-])=[N+]1CC1 < C=C1COC[NH+]1[CH2-]
0.00, 0.24 ± 0.02, 1.85 ± 0.02, 1.86 ± 0.02, 2.13 ± 0.02